Calculated reactions, lowest barriers found (gas phase, electronic energies; products apart; closed-shell steps only)

Reactions of CCN1OCOCC1N
1. CCNC(N)COC=O; reaction energy -42.2 ± 0.7 kcal/mol   barrier 59.9 ± 2.1 kcal/mol
2. CCNOCOCC=N; reaction energy 17.9 ± 0.6 kcal/mol   barrier 61.4 ± 0.6 kcal/mol
3. C/C=N/C(N)COCO; reaction energy -25.1 ± 0.7 kcal/mol   barrier 66.6 ± 0.6 kcal/mol
4. C/C=N\C(N)COCO; reaction energy -21.7 ± 0.6 kcal/mol   barrier 68.6 ± 0.7 kcal/mol
5. CC[NH+]1O[CH-]OCC1N; reaction energy 69.5 ± 0.6 kcal/mol   barrier 78.1 ± 0.6 kcal/mol
6. CCN1C=COCO1.N; reaction energy 17.7 ± 0.6 kcal/mol   barrier 79.7 ± 0.6 kcal/mol
7. C=C.NC1COCON1; reaction energy 24.9 ± 0.6 kcal/mol   barrier 83.3 ± 0.7 kcal/mol
8. C=C(N)N(CC)OCO; reaction energy 9.0 ± 0.6 kcal/mol   barrier 93.6 ± 0.6 kcal/mol

* * *

Reactions of C=CC(N)(O)C(F)=C=CC
1. C=CC(=O)C(F)=C=CC.N; reaction energy 5.3 ± 0.7 kcal/mol   barrier 39.6 ± 0.7 kcal/mol
2. CC(C#CF)C/C=C(\N)O; reaction energy 10.9 ± 0.7 kcal/mol   barrier 43.6 ± 0.7 kcal/mol
3. C=CC(=N)C(F)=C=CC.O; reaction energy 7.3 ± 0.7 kcal/mol   barrier 52.0 ± 0.7 kcal/mol
4. C=CC(=N)O.CCC#CF; reaction energy 22.6 ± 0.7 kcal/mol   barrier 59.3 ± 0.7 kcal/mol
5. C=CC1(N)OC(CC)=C1F; reaction energy 1.9 ± 0.7 kcal/mol   barrier 79.5 ± 0.8 kcal/mol

* * *

Reactions of C=C[C@@H]1[C@@](O)(F)[C@@]1(O)SC
1. C/C=C\C(O)(F)C(=O)SC; reaction energy -32.6 ± 0.7 kcal/mol   barrier 19.1 ± 0.7 kcal/mol
2. C/C=C/C(O)(F)C(=O)SC; reaction energy -34.8 ± 0.7 kcal/mol   barrier 30.1 ± 0.7 kcal/mol
3. C/C=C/C(O)(SC)C(=O)F; reaction energy -32.5 ± 0.7 kcal/mol   barrier 33.5 ± 0.7 kcal/mol
4. C=C[C@@H]1C(=O)[C@@]1(O)SC.F; reaction energy 19.4 ± 0.7 kcal/mol   barrier 53.6 ± 0.7 kcal/mol

* * *

Reactions of CC(=O)C#COB(O)S
1. CC(O)=C=C=O.O=BS; reaction energy 28.0 ± 0.6 kcal/mol   barrier 22.6 ± 0.6 kcal/mol
2. CC(=O)C(=C=O)B(O)S; reaction energy -26.4 ± 0.6 kcal/mol   barrier 40.4 ± 0.7 kcal/mol
3. CC(=C=C=O)OB(O)S; reaction energy -11.7 ± 0.6 kcal/mol   barrier 83.1 ± 2.1 kcal/mol